Computed reactions, easiest found (gas phase, no zero-point energy; products apart; closed-shell steps only)

C/C=C(\C)C(C)CCS
  CC[C@@]1(C)SCC[C@H]1C   Ea = 214 ± 3 kJ/mol; reaction energy -75 ± 3 kJ/mol
  C[C@@H]1[C@H](C)CCS[C@H]1C   Ea = 235 ± 9 kJ/mol; reaction energy -77 ± 3 kJ/mol
  C[C@H]1[C@H](C)CCS[C@@H]1C   Ea = 240 ± 9 kJ/mol; reaction energy -79 ± 3 kJ/mol
  C=CC(C)/C(C)=C/C.S   Ea = 309 ± 3 kJ/mol; reaction energy 90 ± 3 kJ/mol  (loss of hydrogen sulfide)
  CC[C@@]1(C)[C@@H](C)C[C@@H]1S   Ea = 414 ± 3 kJ/mol; reaction energy 11 ± 3 kJ/mol

---

CC1=C(CO)C[SiH](N)[SiH2]1
  C[C@@H]1[SiH2][Si@@H](N)C[C@]12CO2   Ea = 268 ± 3 kJ/mol; reaction energy 42 ± 3 kJ/mol
  C=C1C[SiH](N)[SiH2]C1=C.O   Ea = 281 ± 3 kJ/mol; reaction energy 48 ± 3 kJ/mol  (loss of water)
  C/C(CO)=C(/C)[SiH2][SiH]=N   Ea = 332 ± 3 kJ/mol; reaction energy 173 ± 3 kJ/mol
  C=C1C[SiH](N)[SiH]=C1C.O   Ea = 355 ± 3 kJ/mol; reaction energy 85 ± 3 kJ/mol  (loss of water)

---

C=C1OC[C@@H](NN)[C@@H]1O
  C=C1OCC(=N)C1O.N   Ea = 289 ± 3 kJ/mol; reaction energy -50 ± 3 kJ/mol  (loss of ammonia)
  C=C1OC[C-](N[NH3+])C1O   Ea = 300 ± 3 kJ/mol; reaction energy 272 ± 3 kJ/mol  ([1,3] hydrogen shift)
  C=C(OC)C(O)/C=N/N   Ea = 424 ± 3 kJ/mol; reaction energy 23 ± 3 kJ/mol